Isomers, calculated energies in kcal/mol (electronic energies, gas phase; best shapes found; from a machine-learned potential)

isomer,energy
O=C(O)CC1N=C(O)Cc2ccccc21,0
O=C(O)C/C=N\C(=O)Cc1ccccc1,17 ± 1
O=C(O)C[C@H]1[C@@H]2C=C[C@H]3C(=C2)CC(=O)N31,62 ± 1

---

isomer,energy
O=C(Cc1ccc(C(F)(F)F)cc1)N/C=C/F,0
O=C(Cc1ccc(C(F)(F)F)cc1)/N=C/CF,6 ± 1
C=C1C=CC(C(F)(F)F)=C[C@H]1[C@H](CF)N=C=O,21 ± 1
FC[C@H]1N=C2CC3=CC=C(C(F)(F)F)[C@@H]1[C@H]3O2,62 ± 1

---

isomer,energy
N/C(=N/N=C\Cl)C(O)=S,0
N[C@]1(C(=O)S)N=N[C@@H]1Cl,24 ± 1
N[C@]1(C(O)=S)N=N[C@@H]1Cl,25 ± 1

---

isomer,energy
C[Si](C)(C)c1cccc([SiH3])c1,0
C[Si](C)(C)C1=CC(=[SiH2])CC=C1,48 ± 1
C[Si](C)(C)C1([SiH3])C=C=CC=C1,71 ± 1

---

isomer,energy
CC(=O)N(C)CP,0
CN1CPCC1O,7 ± 1
C=C(O)N(C)CP,25 ± 1
C/C(O)=[N+](/C)[CH-]P,55 ± 1

---

isomer,energy
C=C=C=C/C=C\C#N,0
C=Cc1ccc#cn1,20 ± 2
C=C=C1C=CC=C=N1,35 ± 2